[1,3] hydrogen shift, calculated barrier (electronic energies, gas phase; closed-shell steps only; from a machine-learned potential, ±0.7 kcal/mol)

barrier in kcal/mol
CC([O-])c1ccncc1>>[CH2-]C(O)c1ccncc1  39.5
NC1=CCC(=C=S)CO1>>NC1=CC=C(C=S)CO1  51.4
C/C(Cl)=C\C(=S)C(C)C>>CC(Cl)=C=C(S)C(C)C  58.0
S=CC(S)SS>>S/C=C(/S)SS  61.5
C/C(CO)=N\SC=C=C=S>>C/C(=C\O)NSC=C=C=S  66.4
O=C1CCC(O)=C=C1F>>OC1=C=C(F)C(O)=CC1  74.2